Calculated relative energies of isomers, kcal/mol (electronic energies, gas phase; best shapes found; machine-learned potential, ±0.7 kcal/mol)

isomer,energy
C=C(Cl)/C(=N/CC)NC(C)=O,0
C=C1N/C(=N\CC)C(C)(Cl)O1,2
C=C(Cl)N/C(=N\CC)C(C)=O,9
C=C=N/C(=N\CC)C(C)(O)Cl,23
C#CN/C(=N\CC)C(C)(O)Cl,37
C/C=N\[C@]12N[C@@]1(C)O[C@@]2(C)Cl,39

---

isomer,energy
C/C(CCl)=C(\F)SS,0
C=C(C)C(F)(Cl)SS,0
C[C@]1(Cl)C[C@@]1(F)SS,9
CC1CS(=S)C1(F)Cl,11
CC1(C)S(=S)C1(F)Cl,14

---

isomer,energy
C=C(CC)C(C)(C)CNC,0
C=C(CNC)C(C)(C)CC,1
CC[C@]1(C)C[C@]1(C)CNC,6

---

isomer,energy
C[C@]1(C#N)C[C@@]1(N)C=S,0
CC(C)(C#N)C(N)=C=S,0
CC(C#N)CC(N)=C=S,1